Easiest reactions found, calculated (electronic energies, gas phase; relative to separate molecules; products apart, ions in contact; from a machine-learned potential)

BC(=C)[C@@]1(O)CN[C@]1(O)ON
- BC(=C)C1(O)CNC1=O.NO: ΔE 5 ± 3 kJ/mol, barrier 139 ± 3 kJ/mol
- BC(=C)C(O)(CN)C(=O)ON: ΔE -88 ± 3 kJ/mol, barrier 154 ± 3 kJ/mol
- B/C(C)=C(\O)C/N=C(/O)ON: ΔE -65 ± 3 kJ/mol, barrier 246 ± 3 kJ/mol
- B[C@H]1CO[C@]2(ON)NC[C@]12O: ΔE -3 ± 3 kJ/mol, barrier 258 ± 3 kJ/mol
C=C1C=CNO1.OPCCS
- Cc1cc[nH+]o1.O[P-]CCS: ΔE 95 ± 9 kJ/mol, barrier 141 ± 9 kJ/mol
- C=C1ONCC1P(O)CCS: ΔE -99 ± 3 kJ/mol, barrier 157 ± 3 kJ/mol
- C=C1CC(OPCCS)NO1: ΔE -47 ± 3 kJ/mol, barrier 185 ± 3 kJ/mol
CC(=O)N/C=C/C(O)C(F)(F)F
- C/C(O)=N\C=C\C(O)C(F)(F)F: ΔE 52 ± 4 kJ/mol, barrier 193 ± 4 kJ/mol
- CC(=O)NC=C=CC(F)(F)F.O: ΔE 117 ± 4 kJ/mol, barrier 344 ± 4 kJ/mol
- C=C=O.N=CCC(O)C(F)(F)F: ΔE 167 ± 4 kJ/mol, barrier 352 ± 4 kJ/mol
- C.O=C=N/C=C/C(O)C(F)(F)F: ΔE 74 ± 4 kJ/mol, barrier 365 ± 4 kJ/mol
- CC(=O)/N=C\C=C\C(F)(F)F.O: ΔE 87 ± 4 kJ/mol, barrier 387 ± 4 kJ/mol
CO/C=N/C(F)=C(\Cl)OC
- CO[C@@H]1N=C(F)[C@@]1(Cl)OC: ΔE 40 ± 3 kJ/mol, barrier 154 ± 3 kJ/mol
- COC/N=C(\F)C1(Cl)CO1: ΔE 45 ± 3 kJ/mol, barrier 406 ± 3 kJ/mol